Calculated reactions, lowest barriers found (gas phase, electronic energies; products in contact; machine-learned potential)

From C=CC[N+](C)(C)CC
- C=CC.CC=[N+](C)C: activation energy 2.04 ± 0.03 eV; energy change 0.42 ± 0.02 eV  (loss of propene)
- C=CC.C=[N+](C)CC: activation energy 2.08 ± 0.03 eV; energy change 0.66 ± 0.02 eV  (loss of propene)
- C=CC[N+](=C)C.CC: activation energy 3.56 ± 0.02 eV; energy change 0.83 ± 0.02 eV  (loss of ethane)
- C=CC=[N+](C)C.CC: activation energy 3.77 ± 0.09 eV; energy change 0.39 ± 0.02 eV  (loss of ethane)
- C[C@H]1C[N+](C)(C)[C@H]1C: activation energy 4.00 ± 0.04 eV; energy change -0.22 ± 0.02 eV
- CC1CC[N+](C)(C)C1: activation energy 4.05 ± 0.04 eV; energy change -0.73 ± 0.02 eV